Isomers, calculated energies in kJ/mol (gas phase, no zero-point energy; best shapes found; ±3 kJ/mol)

| isomer | energy |
|---|---|
| CC[C@@H]1[C@@H](C)NOC1(C)C | 0 |
| C/C=C(\CC)C(C)(C)ON | 68 |
| CCC1(CC)NOC1(C)C | 69 |

| isomer | energy |
|---|---|
| CC(=O)C(=O)/C=C(/C)N | 0 |
| CC(=N)/C=C(\O)C(C)=O | 24 |
| CC(=N)[C@@H]1C(=O)[C@]1(C)O | 186 |

| isomer | energy |
|---|---|
| C=N[C@@]1(CF)S[C@@]1(F)CC | 0 |
| C=N/C(CF)=C(/F)C(C)S | 20 |
| C=NC(S)(CF)/C(F)=C/C | 35 |
| C=C[C@@]1(F)N(C)[C@]1(S)CF | 92 |
| C=[NH+]C([S-])(CF)/C(F)=C/C | 97 |

| isomer | energy |
|---|---|
| C=NC(F)(S)ON(C)CO | 0 |
| CN(CO)OC1(F)SN1C | 66 |
| C=[NH+]C(F)([S-])ON(C)CO | 78 |